Loss of hydrogen cyanide: 4 computed examples (gas phase, electronic energies; products apart; closed-shell steps only; ±3 kJ/mol)

barrier, reaction energy in kJ/mol
N=CC(N)(F)C#CN | C#N.NC=C=C(N)F | 178 | 31
N#C/C(O)=N\CC(S)Cl | C#N.O=C=NCC(S)Cl | 244 | 14
C=NNC(=S)OC(C)(C)Cl | C#N.CC(C)(Cl)OC(=N)S | 167 | -30
C=NC/C(C(=C)C)=C(/S)CC | C#N.C=C(C)C(=C)C(S)CC | 201 | 6